Calculated reaction energies (electronic energies, gas phase; reactants and products apart; closed-shell steps only; machine-learned potential, ±0.5 kcal/mol)

reaction, reaction energy (kcal/mol)
CC[C@@H]1C=NO[C@@](C)(O)O1 -> CCC(CN=O)OC(C)=O | +7.7
CC[C@@H]1C=NO[C@@](C)(O)O1 -> CCC(O)/C=N\OC(C)=O | -1.4
C#CS.CN(N)CCS -> CN(N)CCS/C=C/S | -38.4
SSC1=NCC1Br -> C=N/C(=C/Br)SS | +1.1
SSC1=NCC1Br -> S=C1C(Br)CN1S | +1.7
SSC1=NCC1Br -> SSC1=NC1CBr | +11.1
SSC1=NCC1Br -> S=S=C=NCCBr | +10.4
SSC1=NCC1Br -> S.S=C1N=CC1Br | +24.6